Ring opening, calculated (gas phase, no zero-point energy; machine-learned potential)

reaction energy in kJ/mol
- N#C/C(CF)=C1/CNSC1O → N#C/C(CF)=C(\C=[OH+])CN[S-]: 126 ± 9
- OC1=CCC2N=C12 → OC1=CCC=N[C]1: -9 ± 2
- SOC1=C(Br)OCP1 → C=[PH]=C(OS)C(=O)Br: 78 ± 3
- CC1=NOC(C)C=C1O → C/C=C\C(O)=C(\C)N=O: 80 ± 3
- O=C1C(=O)C2=C1CC2 → C=C1C(=C)C(=O)C1=O: -102 ± 1
- CCCC(=S)C1=CCO1 → C=CC(=O)C(=S)CCC: -96 ± 3
- BN(OCC)C1CN=C1C → BN(/C=C(\C)N=C)OCC: -6 ± 3
- NNC1=C=CN=CO1 → NNC#C/C=N\C=O: -14 ± 2
- OC1=CCC2N=C12 → C=C/C(O)=C1C=N\1: -1 ± 2
- N/C=C1\OC(=O)OC2OC=C12 → N/C=C1\OC(=O)OC=C1C=O: -162 ± 3
- C/N=C1\C=C(C)C1C → C/C=C(/C)C=C=NC: 8 ± 2
- COCN1C=C(OC)O1 → COC/N=C/C(=O)OC: -311 ± 3